Computed activation energies (gas phase, no zero-point energy; closed-shell steps only)

reactant: CCC[C@H](F)[C@@H](CC)OC
product: CCC/C=C(/CC)OC.F
barrier: 266 ± 3 kJ/mol

reactant: CCC[C@H](F)[C@@H](CC)OC
product: C/C=C/C(F)CCC.CO
barrier: 305 ± 3 kJ/mol

reactant: CCC[C@H](F)[C@@H](CC)OC
product: C=C.CC[C@@H](OC)[C@H](C)F
barrier: 406 ± 9 kJ/mol

---

reactant: CCSC1C(=O)C(C)=C1C
product: CCS/C=C(\C)C(C)=C=O
barrier: 124 ± 3 kJ/mol

reactant: CCSC1C(=O)C(C)=C1C
product: CCSC1(C)C(=O)C=C1C
barrier: 277 ± 9 kJ/mol

reactant: CCSC1C(=O)C(C)=C1C
product: C[C@H]1C(=O)[C@@H]2SCC[C@]12C
barrier: 349 ± 3 kJ/mol

reactant: CCSC1C(=O)C(C)=C1C
product: CC1=C(C)[C@]2(O)CCS[C@H]12
barrier: 370 ± 9 kJ/mol

---

reactant: C/C(=N/C(=O)F)OC#N
product: CC#N.O=C=NC(=O)F
barrier: 133 ± 3 kJ/mol

reactant: C/C(=N/C(=O)F)OC#N
product: CC(=O)/N=C(/F)OC#N
barrier: 158 ± 3 kJ/mol

---

reactant: [BH3-]/[O+]=C/CCc1ccccc1
product: C=Cc1ccccc1.[BH3-][O+]=C
barrier: 237 ± 3 kJ/mol

reactant: [BH3-]/[O+]=C/CCc1ccccc1
product: [BH3-][OH+]/C=C\Cc1ccccc1
barrier: 245 ± 3 kJ/mol

---

reactant: CC(=C=C=CF)C1CN1
product: C=[NH+][CH-]C(C)=C=C=CF
barrier: 151 ± 3 kJ/mol

reactant: CC(=C=C=CF)C1CN1
product: CC(=C=C=CF)CC=N
barrier: 214 ± 9 kJ/mol

reactant: CC(=C=C=CF)C1CN1
product: C/N=C/C(C)=C=C=CF
barrier: 285 ± 3 kJ/mol

---

reactant: C=C[C@H](O)[C@@H](CC)C(C)=S
product: CC/C=C(\C)SC/C=C\O
barrier: 125 ± 3 kJ/mol

reactant: C=C[C@H](O)[C@@H](CC)C(C)=S
product: CCC1=C(C)SCCC1O
barrier: 243 ± 3 kJ/mol

reactant: C=C[C@H](O)[C@@H](CC)C(C)=S
product: C=CC=O.CCCC(C)=S
barrier: 373 ± 3 kJ/mol

reactant: C=C[C@H](O)[C@@H](CC)C(C)=S
product: C=C.CCC(C=O)C(C)=S
barrier: 380 ± 3 kJ/mol